Calculated relative energies of isomers, kcal/mol (electronic energies, gas phase; best shapes found; machine-learned potential, ±0.6 kcal/mol)

isomer,energy
CCSC1=NOCC1,0.0
C=C/C(=N/O)SCC,10.2
C=C/C(=N\O)SCC,10.4
C=C/C(=[NH+]\[O-])SCC,18.4
C=CC(N=O)SCC,30.7

---

isomer,energy
C=C(C)C(=O)NB=O,0.0
C=C(C)C(=O)/N=B/O,21.3
C=C(C)C1=NOBO1,29.7
CC12COBN1C2=O,38.5
C=C(C)C(=O)N1BO1,82.5

---

isomer,energy
C=N/C(Br)=C\C,0.0
CC1CN=C1Br,3.4
C=N/C(Br)=C/C,4.5
C[C@@]12CN1[C@H]2Br,24.6
CC1C=[NH+][C-]1Br,44.2

---

isomer,energy
CC(C)=C(CS)C(=O)CN,0.0
CC(C)C1=C(CN)OCS1,3.7
CC(C)=C=C(CN)OCS,30.5

---

isomer,energy
CC(C)(O)C1=COC(N)S1,0.0
CC(C)(O)C(=S)COC=N,8.9
CC(C)(O)/C(S)=C/OC=N,9.1

---

isomer,energy
C[C@@H]1CC=C[C@@]2(C)S[C@@H]12,0.0
CC1=C[C@@]2(C)S[C@H]2CC1,0.6
CC1=CC(C)(S)C=CC1,0.9
CC1=CC[C@@H]2[C@H]1[C@]2(C)S,13.7
C[C@@H]1C=C[C@@H]2[C@H]1[C@]2(C)S,16.1
C=C1CC[C@@H]2[C@H]1[C@]2(C)S,16.7
C=C(C)C/C=C\C(C)=S,22.2